Isomers, calculated energies in kcal/mol (gas phase, electronic energies; best shapes found; ±0.6 kcal/mol)

isomer,energy
C=C/C(C=O)=C/CSC,0.0
C=CC(C=O)C1CSC1,1.9
C1=C(C2CSC2)COC1,2.7
C=C/C(=C/O)C1CSC1,5.9

isomer,energy
CC(C)(C)c1cnco1,0.0
CC(C)Cc1cnco1,1.3
[C-]#[N+]/C=C(\O)C(C)(C)C,27.6
CC(C)(C)C=C=NC=O,28.8
CC1(C)CC12C=NCO2,31.0